Calculated reactions (gas phase, electronic energies; closed-shell steps only; from a machine-learned potential)

# C=CO/C(=C\N)CCBr
  C[C@@H]1O[C@@]1(C=N)CCBr   barrier 176 ± 3 kJ/mol
  Br.C=CO/C(C=C)=C\N   barrier 241 ± 3 kJ/mol
  CC=O.NC=C=CCBr   barrier 245 ± 3 kJ/mol
  C#C.NCC(=O)CCBr   barrier 252 ± 3 kJ/mol
  C=C.N=CC(=O)CCBr   barrier 282 ± 9 kJ/mol
# C[C@@H]1CCC[C@](F)(Cl)O1
  CC(Cl)CCCC(=O)F   barrier 236 ± 3 kJ/mol
  CC1CCC=C(Cl)O1.F   barrier 237 ± 3 kJ/mol
  C=CCCCC(O)(F)Cl   barrier 266 ± 3 kJ/mol
  CC(F)CCCC(=O)Cl   barrier 288 ± 3 kJ/mol
  C[C@@H]1CC[C@H](Cl)[C@H](F)O1   barrier 289 ± 3 kJ/mol
  C/C=C/CCC(O)(F)Cl   barrier 307 ± 3 kJ/mol
  CC(O)CC/C=C(/F)Cl   barrier 393 ± 3 kJ/mol
  CC(=O)CCCC(F)Cl   barrier 408 ± 9 kJ/mol
# C=C1CCC(N)N1
  C=C1CCC=N1.N   barrier 224 ± 2 kJ/mol
  CC(=N)CCC=N   barrier 248 ± 2 kJ/mol
  C=C(N)CCC=N   barrier 257 ± 2 kJ/mol
  C=C1CC=CN1.N   barrier 310 ± 2 kJ/mol
  CC(=N)C/C=C/N   barrier 311 ± 9 kJ/mol